Easiest reactions found, calculated (gas phase, electronic energies; relative to separate molecules; machine-learned potential, ±0.03 eV)

reaction, barrier, reaction energy (eV)
O=C=CCCC(=O)O.Oc1ccccc1 -> O=C(O)CC/C=C(\O)C1C=CC=CC1=O | 0.93 | -0.12
O=C=CCCC(=O)O.Oc1ccccc1 -> O=C(O)CC/C=C1/O[C@H]2C=C[C@@H]1C=C2O | 1.98 | 0.80
O=C=CCCC(=O)O.Oc1ccccc1 -> O=C(O)C/C=C/C(=O)C1C=CC(O)=CC1 | 2.26 | 0.24